Computed reactions and their energies (electronic energies, gas phase; reactants and products apart; closed-shell steps only; ±0.7 kcal/mol)

product, reaction energy (kcal/mol)

CNP(C)C.NC1CN=N1
CN(N1NCC1N)P(C)C	5.1

C=C1NC[C@@H](C)[C@@]1(C)[SiH3]
CC1=NC[C@@H](C)[C@@]1(C)[SiH3]	-7.3
C=CCN/C(C)=C(\C)[SiH3]	18.5
C=C[C@]1(C)[SiH2]NC[C@H]1C	-16.4
CC1=[NH+][CH-][C@@H](C)[C@@]1(C)[SiH3]	32.9
C=C(C)C(C)([SiH3])C(C)=N	8.0
C=NC(=C)C(C)([SiH3])CC	18.4

O=C[SiH](Br)C1=C(S)NCO1
O[C@@H]1SC2=C(OCN2)[Si@H]1Br	-10.9
O=C[SiH](Br)C1=C([S-])[NH2+]CO1	15.7
O=C[Si@@H](Br)[C@H]1OCNC1=S	-15.2

CN1CC=C1N.C[C@@]1(O)N[C@H]1S
CN1CCC1=N.C[C@@]1(O)N[C@H]1S	-16.8